Calculated relative energies of isomers, eV (gas phase, electronic energies; best shapes found; ±0.03 eV)

CCCC(=S)NC(C)=O  0.00
CCC/C(S)=N\C(C)=O  0.49
CCCC(=S)/N=C(\C)O  0.53
C=C(O)NC(=S)CCC  0.72
CC/C=C([S-])/[NH+]=C(/C)O  1.45
C=C1NC(S)(CCC)O1  1.81